Isomers by computed energy, eV (electronic energies, gas phase; best shapes found; ±0.019 eV)

isomer,energy
Cc1ccc2c(c1)CCC2,0.00
C=CCc1cccc(C)c1,0.81
Cc1cccc(C2CC2)c1,1.02
C=C/C=C1\C=C(C)C=CC1,1.91
CC12C=CCC(=C1)CC=C2,3.58

---

isomer,energy
C[C@]1(O)CCN[C@H](O)C1,0.00
CCNC(O)CC(C)=O,0.29
CC(O)(CC=O)CCN,0.48